Calculated reaction energies (electronic energies, gas phase; products in contact; ±0.7 kcal/mol)

C[O:3][CH:1]([O-])/C=C/S(=O)[CH3:2]>>C[OH:3].O=S(=C/C=[CH:1]\[O-])=[CH2:2]
broken C1–O3, C2–H4; formed H4–O3
reaction energy 8 kcal/mol